Easiest reactions found, calculated (gas phase, electronic energies; relative to separate molecules; products apart, ions in contact; closed-shell steps only)

reaction, reaction energy, barrier (kcal/mol)
C=C/C(C=N)=C(/C)F >> C=C/C(=C/N)C(=C)F  0.6 ± 0.6  46.6 ± 0.6
C=C/C(C=N)=C(/C)F >> CC1(F)CC=C1C=N  6.1 ± 0.6  50.4 ± 0.6
C=C/C(C=N)=C(/C)F >> C=C=C(C=C)C=N.F  27.2 ± 0.6  78.3 ± 0.6
C=C/C(C=N)=C(/C)F >> C/C(F)=C1\C=NCC1  -15.4 ± 0.6  87.9 ± 0.6
C=C/C(C=N)=C(/C)F >> C/C(F)=C1\C=NC1C  10.3 ± 0.6  89.3 ± 0.6
C=C/C(C=N)=C(/C)F >> C#N.C=C/C=C(/C)F  8.6 ± 0.6  100.9 ± 0.6
CNN(COC)C(C)=O >> C=N.COC/N=C(/C)O  7.1 ± 0.6  63.3 ± 0.6
CNN(COC)C(C)=O >> C[NH2+]N([CH-]OC)C(C)=O  64.2 ± 0.6  66.7 ± 0.6
CNN(COC)C(C)=O >> C=C(O)N(COC)NC  24.1 ± 0.6  70.2 ± 0.7
CNN(COC)C(C)=O >> C=C([O-])[NH+](COC)NC  39.1 ± 0.6  73.6 ± 0.6
CNN(COC)C(C)=O >> C=C=O.CNNCOC  43.4 ± 0.6  75.9 ± 0.6
CNN(COC)C(C)=O >> C=N.COCNC(C)=O  -4.7 ± 0.6  85.7 ± 0.6
C/N=C/C(CN=N)S[SiH3] >> C/N=C/C([S-])C/N=[NH+]/[SiH3]  23.5 ± 0.7  30.1 ± 0.6
C/N=C/C(CN=N)S[SiH3] >> CN/C=C(/CN=N)S[SiH3]  -1.5 ± 0.6  66.3 ± 0.6
C/N=C/C(CN=N)S[SiH3] >> C=N/C=C/CN=N.[SiH3]S  20.7 ± 0.6  72.3 ± 2.1
C/C(F)=C(/F)Br.C=CN(O)CCl >> C=C(F)[C@](F)(Br)[C@@H](C)N(O)CCl  -26.1 ± 0.8  38.9 ± 0.9
C/C(F)=C(/F)Br.C=CN(O)CCl >> C=CN(CCl)O[C@](F)(Br)[C@@H](C)F  -27.6 ± 0.8  60.0 ± 0.8
N#[N+]c1cccc(C2CC2)c1 >> N#[N+]C1=CC=CC2=CCCC21  1.0 ± 0.8  59.5 ± 2.1
N#[N+]c1cccc(C2CC2)c1 >> C=CCc1cccc([N+]#N)c1  -4.0 ± 0.8  61.7 ± 1.0
N#[N+]c1cccc(C2CC2)c1 >> C=C(C)c1cccc([N+]#N)c1  -7.3 ± 0.8  74.5 ± 2.2
N#[N+]c1cccc(C2CC2)c1 >> C=C/C=C1/C=C([N+]#N)C=CC1  14.4 ± 0.8  76.4 ± 0.9
N#[N+]c1cccc(C2CC2)c1 >> N#[N+]C1=CC2=CCCC1C=C2  51.0 ± 0.8  90.7 ± 0.8
N#[N+]c1cccc(C2CCC2)c1 >> C=CC/C=C1/C=C([N+]#N)C=CC1  21.9 ± 0.9  63.5 ± 2.2
N#[N+]c1cccc(Br)c1 >> BrC1=CC=[C+]C=C1.N#N  32.6 ± 0.6  75.2 ± 0.7
N#[N+]c1cccc(Br)c1 >> BrC1=C=CC=C[CH+]1.N#N  34.9 ± 0.6  75.8 ± 0.8
N#[N+]c1cccc(Br)c1 >> N#[N+]c1ccccc1Br  -1.2 ± 0.6  91.0 ± 0.6
N#[N+]c1cccc([N+](=O)[O-])c1 >> [N-]=[N+]=C1C=CC=C2C1O[N+]2=O  49.0 ± 0.8  53.9 ± 0.8
CC(=O)Oc1cccc([N+]#N)c1 >> C=C=O.N#[N+]C1=CC(=O)CC=C1  58.1 ± 0.8  72.5 ± 0.9
CS(=O)c1cccc([N+]#N)c1 >> C[S+](O)C1=CC(=[N+]=[N-])C=C=C1  60.4 ± 0.8  105.6 ± 0.8
CS(=O)(=O)c1cccc([N+]#N)c1 >> C=S(=O)(O)c1cccc([N+]#N)c1  43.3 ± 0.8  64.1 ± 0.8
CS(=O)(=O)c1cccc([N+]#N)c1 >> CS1(=O)=C2C=C([N+]#N)C3C(O1)C23  76.5 ± 0.8  101.2 ± 1.0
N#[N+]c1cccc([SiH3])c1 >> N#[N+]/C=C1\C=CC=C1[SiH3]  33.7 ± 0.6  55.2 ± 0.7
N#[N+]c1cccc([SiH3])c1 >> N#[N+]C1=C[C@H]2[SiH2][C@H]2C=C1  28.6 ± 0.7  84.1 ± 0.6
N#[N+]c1cccc([SiH3])c1 >> N#[N+]C1=CC([SiH3])C=C=C1  73.8 ± 0.7  89.5 ± 0.7
N#[N+]c1cccc([SiH3])c1 >> N#N.[SiH2]=C1C=CC=C[CH+]1  -27.6 ± 0.6  110.5 ± 0.8